Lowest calculated barriers found (gas phase, no zero-point energy; products apart; closed-shell steps only)

Reactant: CCC(CS)/C(C)=C(/C)Br
Product: C=S.CC/C=C(/C)C(C)Br
Barrier: 185 ± 3 kJ/mol
Reaction energy: 110 ± 3 kJ/mol

Reactant: CCC(CS)/C(C)=C(/C)Br
Product: C=S.CC/C=C(\C)C(C)Br
Barrier: 189 ± 3 kJ/mol
Reaction energy: 108 ± 3 kJ/mol

Reactant: CCC(CS)/C(C)=C(/C)Br
Product: CC[C@H]1CS[C@]1(C)[C@@H](C)Br
Barrier: 200 ± 9 kJ/mol
Reaction energy: -30 ± 3 kJ/mol

Reactant: CCC(CS)/C(C)=C(/C)Br
Product: CC[C@H]1CS[C@@](C)(Br)[C@H]1C
Barrier: 243 ± 9 kJ/mol
Reaction energy: -72 ± 3 kJ/mol

Reactant: CCC(CS)/C(C)=C(/C)Br
Product: C=S.CCC/C(C)=C(/C)Br
Barrier: 333 ± 3 kJ/mol
Reaction energy: 112 ± 3 kJ/mol

Reactant: CCC(CS)/C(C)=C(/C)Br
Product: Br.CC1=C(C)[C@H](CS)[C@H]1C
Barrier: 337 ± 3 kJ/mol
Reaction energy: 86 ± 3 kJ/mol

---

Reactant: CC(N)B(S)CCNO
Product: CC(N)B(S)CC=N.O
Barrier: 262 ± 3 kJ/mol
Reaction energy: -108 ± 3 kJ/mol

Reactant: CC(N)B(S)CCNO
Product: C=CB(S)CCNO.N
Barrier: 301 ± 3 kJ/mol
Reaction energy: 58 ± 3 kJ/mol

Reactant: CC(N)B(S)CCNO
Product: C=NO.CB(S)C(C)N
Barrier: 400 ± 3 kJ/mol
Reaction energy: 41 ± 3 kJ/mol